Calculated reaction path (electronic energies, gas phase; from a machine-learned potential, ±1.8 kJ/mol)

C=C(O)/C(=C\C)CCCC → C=C/C(CCCC)=C(\C)O ([1,5] hydrogen shift)

26
reactant, positions in Å
C 0.8 1.5 1.7
C -0.3 1.2 1.0
O -1.1 2.2 0.4
C -0.9 -0.2 0.8
C -0.9 -1.1 1.7
C -0.6 -1.0 3.2
C -1.3 -0.5 -0.6
C -0.2 -0.8 -1.6
C 0.7 0.3 -1.9
C 1.8 -0.1 -3.0
H 1.1 2.5 1.9
H 1.4 0.7 2.2
H -0.7 3.0 0.6
H -1.3 -2.1 1.4
H 0.4 -1.5 3.4
H -0.5 0.0 3.5
H -1.3 -1.5 3.8
H -1.9 0.4 -1.0
H -2.0 -1.3 -0.6
H -0.7 -1.2 -2.5
H 0.3 -1.7 -1.2
H 1.3 0.6 -1.0
H 0.2 1.2 -2.3
H 1.3 -0.4 -3.9
H 2.3 -1.0 -2.6
H 2.5 0.7 -3.2

26
transition state, 153 kJ/mol above the reactant
C 0.3 1.4 2.3
C -0.2 1.1 1.1
O -0.7 2.1 0.3
C -0.7 -0.2 0.7
C -0.9 -1.1 1.7
C -0.3 -1.0 3.0
C -1.3 -0.4 -0.6
C -0.3 -0.9 -1.7
C 0.7 0.2 -2.0
C 1.7 -0.4 -3.1
H 0.3 2.5 2.6
H 1.3 1.0 2.6
H -0.2 2.9 0.6
H -1.6 -1.9 1.6
H 0.8 -1.0 3.2
H -0.3 0.4 3.1
H -0.8 -1.6 3.8
H -1.8 0.5 -1.0
H -2.1 -1.2 -0.5
H -0.9 -1.2 -2.6
H 0.2 -1.8 -1.3
H 1.3 0.4 -1.2
H 0.2 1.1 -2.4
H 1.2 -0.6 -4.0
H 2.2 -1.2 -2.7
H 2.4 0.4 -3.4

26
product, -3 kJ/mol relative to the reactant
C 0.0 1.8 2.4
C -0.5 1.4 1.1
O -0.5 2.4 0.2
C -0.9 0.1 0.7
C -0.8 -1.0 1.6
C 0.2 -1.4 2.4
C -1.5 -0.1 -0.6
C -0.5 -0.9 -1.5
C 0.8 -0.1 -1.9
C 1.7 -1.0 -2.8
H -0.5 2.7 2.8
H 1.1 2.0 2.4
H -0.3 3.2 0.6
H -1.7 -1.7 1.6
H 1.2 -0.8 2.4
H -0.1 1.0 3.2
H 0.2 -2.3 3.0
H -1.7 0.8 -1.1
H -2.4 -0.7 -0.5
H -1.0 -1.2 -2.5
H -0.2 -1.8 -1.0
H 1.3 0.1 -1.0
H 0.5 0.8 -2.4
H 1.2 -1.3 -3.7
H 2.0 -1.9 -2.2
H 2.6 -0.4 -3.0

Bond lengths, start to saddle to product (Å; atoms in order): C6–H16 1.09, 1.41, 2.59; C1–H16 2.61, 1.41, 1.08